Easiest reactions found, calculated (gas phase, electronic energies; relative to the pair in contact; products in contact; ±0.5 kcal/mol)

# C=C=CN.[CH2-]C#N
  C=C=C[NH-].CC#N   barrier 5.4 kcal/mol, ΔE = -3.3 kcal/mol
  C=[C-]C(N)CC#N   barrier 15.4 kcal/mol, ΔE = -5.6 kcal/mol
  CC#N.[CH2-]C#CN   barrier 16.4 kcal/mol, ΔE = 9.5 kcal/mol
  [CH2-]/C(=C\N)CC#N   barrier 16.7 kcal/mol, ΔE = -17.1 kcal/mol
  N#CCC/[C-]=C/N   barrier 19.5 kcal/mol, ΔE = -7.0 kcal/mol
  N#CCC/[C-]=C\N   barrier 19.6 kcal/mol, ΔE = -7.0 kcal/mol
  CC#N.[CH-]=C=CN   barrier 20.7 kcal/mol, ΔE = 11.7 kcal/mol

# C=C=CSC.C=[NH2+]
  C=C(/C=[S+]\C)CN   barrier 0.6 kcal/mol, ΔE = -26.6 kcal/mol
  C=C=C[S+](C)CN   barrier 4.8 kcal/mol, ΔE = -9.2 kcal/mol

# C=C=COC(C)=O.C=C[O-]
  C=C=COC(C)([O-])OC=C   barrier 3.8 kcal/mol, ΔE = -4.0 kcal/mol
  C=C=COC(=C)[O-].C=CO   barrier 5.5 kcal/mol, ΔE = 0.1 kcal/mol
  C=CO/C([CH2-])=C\OC(C)=O   barrier 12.7 kcal/mol, ΔE = 1.2 kcal/mol
  C=CO/C([CH2-])=C/OC(C)=O   barrier 12.7 kcal/mol, ΔE = -1.1 kcal/mol
  C=[C-]C(OC=C)OC(C)=O   barrier 16.2 kcal/mol, ΔE = 12.7 kcal/mol

# C=C=CBr.CC#[O+]
  CC(=[OH+])CC#CBr   barrier 13.7 kcal/mol, ΔE = -11.0 kcal/mol
  C#CC(Br)C(C)=[OH+]   barrier 13.7 kcal/mol, ΔE = -9.3 kcal/mol
  C#CC(Br)/[O+]=C/C   barrier 31.5 kcal/mol, ΔE = 8.8 kcal/mol
  C=C=[O+]C(=C)CBr   barrier 33.6 kcal/mol, ΔE = 12.0 kcal/mol